Computed reactions, easiest found (electronic energies, gas phase; reactants and products apart; closed-shell steps only)

**C=COC(N)O.O=C1C=CCO1**

| product | barrier (eV) | reaction energy (eV) | kind |
|---|---|---|---|
| C[C@H](O[C@H](N)O)[C@H]1C=COC1=O | 1.08 ± 0.04 | -0.98 ± 0.04 | addition |

**C#CCOCC.C=C(Cl)/C=C/O**

| product | barrier (eV) | reaction energy (eV) | kind |
|---|---|---|---|
| CCOCC1=CCC(Cl)=CC1O | 0.97 ± 0.04 | -2.58 ± 0.04 | [4+2] cycloaddition |
| C=C(Cl)C(C=C=COCC)CO | 1.78 ± 0.04 | -0.90 ± 0.04 | addition |
| C#C[C@H](OCC)[C@@H](O)/C=C(\C)Cl | 2.08 ± 0.09 | -0.92 ± 0.04 | addition |

**C=C(C(C)(C)O)C(C)(N)F**

| product | barrier (eV) | reaction energy (eV) | kind |
|---|---|---|---|
| C=C(C(C)=N)C(C)(C)O.F | 1.82 ± 0.03 | 0.58 ± 0.03 | loss of hydrogen fluoride |
| CC(=O)C(C)(C)C(C)(N)F | 3.24 ± 0.03 | -0.52 ± 0.03 |  |
| CC(C)(O)[C@]1(C)N[C@@]1(C)F | 3.42 ± 0.03 | 0.56 ± 0.03 |  |
| CC(C)(O)[C@]1(C)N[C@]1(C)F | 3.45 ± 0.03 | 0.57 ± 0.03 |  |
| C.C=C(C(C)=O)C(C)(N)F | 3.86 ± 0.03 | 0.30 ± 0.03 | loss of methane |

**CC(=N)CN(C)NS**

| product | barrier (eV) | reaction energy (eV) | kind |
|---|---|---|---|
| CC(=N)C[NH+](C)N[S-] | 1.32 ± 0.02 | 0.80 ± 0.03 | [1,3] hydrogen shift |
| CN1CC(C)(N)SN1 | 1.67 ± 0.02 | -0.52 ± 0.02 |  |
| C/C(N)=C\N(C)NS | 2.88 ± 0.03 | 0.30 ± 0.02 | [1,3] hydrogen shift |
| C/N=C/C(C)=N.NS | 3.01 ± 0.02 | -0.36 ± 0.02 |  |
| C=NC.CC(=N)NS | 3.02 ± 0.02 | -0.31 ± 0.03 |  |
| C.CN1CC(=N)SN1 | 3.77 ± 0.03 | -0.01 ± 0.02 | loss of methane |

**O=C=C=C1CCCO1**

| product | barrier (eV) | reaction energy (eV) | kind |
|---|---|---|---|
| C=CCC(O)=C=C=O | 3.55 ± 0.02 | 0.40 ± 0.01 |  |
| O=C=C=CCCC=O | 3.66 ± 0.02 | 0.54 ± 0.01 |  |
| O=C=C=C=CCCO | 3.69 ± 0.01 | 1.21 ± 0.01 |  |
| O=CC#CCCC=O | 3.71 ± 0.02 | 0.58 ± 0.01 |  |

**C=CC[C@H](ON)[C@H](O)CO**

| product | barrier (eV) | reaction energy (eV) | kind |
|---|---|---|---|
| C[C@H]1C[C@H](ON)[C@@H](CO)O1 | 2.46 ± 0.03 | -0.57 ± 0.03 |  |
| C[C@@H]1C[C@H](ON)[C@@H](CO)O1 | 2.48 ± 0.03 | -0.55 ± 0.03 |  |
| C=CCC(=O)C(O)CO.N | 3.18 ± 0.03 | -1.64 ± 0.03 | loss of ammonia |
| C=CCC(ON)C(=C)O.O | 3.43 ± 0.03 | 0.38 ± 0.03 | loss of water |
| C=CCC(/C=C/O)ON.O | 3.55 ± 0.03 | 0.50 ± 0.03 | loss of water |
| C[C@@H]1C[C@@H]([C@H](O)CO)ON1 | 3.64 ± 0.03 | -0.77 ± 0.03 |  |
| C=CC[C@H](ON)[C@@H](O)C=O.[H][H] | 3.81 ± 0.03 | 1.05 ± 0.03 | loss of hydrogen |

**C=C1C(=O)C[C@H](CN)[C@H]1O**

| product | barrier (eV) | reaction energy (eV) | kind |
|---|---|---|---|
| C[C@H]1C(=O)C[C@H](C=N)[C@H]1O | 2.82 ± 0.03 | -0.18 ± 0.03 |  |
| C/C(=C/O)C(=O)C/C=C/N | 2.89 ± 0.03 | 0.18 ± 0.03 |  |
| C=C=C(O)CC(C=O)CN | 2.96 ± 0.03 | 1.65 ± 0.03 |  |
| C[C@@]12NC[C@@H](CC1=O)[C@H]2O | 2.96 ± 0.03 | -0.27 ± 0.03 |  |
| C=C(C=O)C(=O)CCCN | 3.99 ± 0.03 | 0.51 ± 0.03 |  |

**CCN(F)CC(O)O**

| product | barrier (eV) | reaction energy (eV) | kind |
|---|---|---|---|
| C/C=N/CC(O)O.F | 1.83 ± 0.03 | -1.57 ± 0.02 | loss of hydrogen fluoride |
| CC/N=C/C(O)O.F | 2.02 ± 0.03 | -1.44 ± 0.02 | loss of hydrogen fluoride |
| CCN(F)CC=O.O | 2.02 ± 0.02 | 0.58 ± 0.02 | loss of water |
| C/C=N\CC(O)O.F | 2.24 ± 0.03 | -1.44 ± 0.02 | loss of hydrogen fluoride |
| C=NCC.F.O=CO | 2.32 ± 0.03 | -1.21 ± 0.02 |  |
| CCN(F)/C=C/O.O | 3.04 ± 0.02 | 0.97 ± 0.03 | loss of water |
| C=NCC(O)O.CF | 3.66 ± 0.03 | -0.72 ± 0.02 | loss of fluoromethane |

**CCC(C)C1=C(O)CCC1=O**

| product | barrier (eV) | reaction energy (eV) | kind |
|---|---|---|---|
| CC.CC=C1C(=O)CCC1=O | 2.85 ± 0.02 | 0.80 ± 0.02 | loss of ethane |
| C.CCC=C1C(=O)CCC1=O | 2.89 ± 0.02 | 0.73 ± 0.02 | loss of methane |
| C/C=C1/C(=O)CCC1O.C=C | 3.03 ± 0.02 | 1.68 ± 0.02 | loss of ethylene |

**C/C(P)=C\C=O.CCC(O)SO**

| product | barrier (eV) | reaction energy (eV) | kind |
|---|---|---|---|
| CC[C@H](O)SO[C@@H](O)/C=C(\C)P | 1.46 ± 0.04 | -0.38 ± 0.04 | addition |
| CC[C@H](O[C@@](C)(P)CC=O)SO | 2.15 ± 0.04 | -0.41 ± 0.04 | addition |

**CC(=O)C1(O)PNOC1=O**

| product | barrier (eV) | reaction energy (eV) | kind |
|---|---|---|---|
| CC(=O)C(O)=[PH]=N.O=C=O | 0.95 ± 0.03 | -0.64 ± 0.03 | retro-[3+2] cycloaddition |
| C=C=O.OC1=C(O)PNO1 | 3.01 ± 0.03 | 2.34 ± 0.03 | loss of ketene |

**C=C1O[C@@]2(C)CO[C@]1(F)OC2**

| product | barrier (eV) | reaction energy (eV) | kind |
|---|---|---|---|
| CC(=O)C1(F)OC=C(C)CO1 | 2.73 ± 0.04 | -0.25 ± 0.03 |  |
| C=C1COC(F)(C(=C)O)OC1 | 3.20 ± 0.03 | 0.37 ± 0.03 |  |
| C=C(F)[C@@]12OC[C@@](C)(CO1)O2 | 4.57 ± 0.03 | 0.30 ± 0.03 |  |